Isomers by computed energy, kcal/mol (gas phase, electronic energies; best shapes found; ±0.6 kcal/mol)

CC1=NCCN=C1CO  0
C=C1NCCN=C1CO  4
CC1=C(CO)N=CCN1  6
C=C/N=C(/CO)C(C)=N  17
C[C@H]1C(CO)=N[C@@H]2CN21  18

C=C1C=CN[C@H](N)[C@H]1C  0
C=C1N[C@H](N)[C@@H](C)C1=C  5
C#CC(=C)C(C)C(N)N  37
C#C[C@]1(C)N[C@H](N)[C@H]1C  42